Computed reactant, transition state and product (electronic energies, gas phase; from a machine-learned potential, ±0.7 kcal/mol)

C=CC(C)(C(=C)C)C(C)=N → C=C(C)/C(C)=C/C.CC#N

25
reactant, positions in Å
C -0.52 -2.41 -1.39
C -0.41 -1.61 -0.33
C -0.15 -0.13 -0.34
C -0.06 0.41 -1.77
C 1.12 0.14 0.47
C 2.16 0.81 -0.02
C 1.14 -0.41 1.87
C -1.33 0.60 0.34
C -1.09 2.01 0.80
N -2.49 0.11 0.48
H -0.71 -3.47 -1.26
H -0.43 -2.05 -2.40
H -0.53 -2.05 0.66
H 0.10 1.49 -1.77
H 0.77 -0.06 -2.31
H -0.98 0.21 -2.30
H 2.19 1.20 -1.02
H 3.03 0.99 0.60
H 1.30 -1.48 1.87
H 1.94 0.05 2.44
H 0.20 -0.22 2.39
H -0.42 2.01 1.67
H -0.61 2.61 0.03
H -2.04 2.46 1.09
H -2.52 -0.85 0.12

25
transition state, 38.4 kcal/mol above the reactant
C -1.37 -2.12 -0.99
C -0.28 -1.61 -0.27
C 0.23 -0.33 -0.45
C 0.21 0.29 -1.84
C 1.30 0.14 0.46
C 2.19 1.08 0.10
C 1.38 -0.46 1.83
C -1.56 0.61 0.20
C -1.15 1.90 0.79
N -2.58 0.02 -0.07
H -1.75 -3.10 -0.71
H -1.48 -1.88 -2.04
H -0.05 -2.10 0.67
H 0.17 1.38 -1.79
H 1.11 0.01 -2.39
H -0.66 -0.04 -2.40
H 2.19 1.53 -0.88
H 2.95 1.41 0.79
H 1.70 -1.50 1.80
H 2.08 0.08 2.45
H 0.40 -0.45 2.33
H -0.64 1.73 1.73
H -0.46 2.42 0.14
H -2.03 2.51 0.96
H -2.23 -1.14 -0.51

25
product, -6.3 kcal/mol relative to the reactant
C -1.35 -2.16 -1.00
C -0.29 -1.46 -0.21
C 0.49 -0.43 -0.60
C 0.39 0.19 -1.96
C 1.48 0.14 0.33
C 2.25 1.18 -0.01
C 1.63 -0.46 1.70
C -2.55 1.10 0.52
C -1.49 1.90 1.12
N -3.40 0.47 0.04
H -1.29 -3.23 -0.84
H -1.27 -1.97 -2.07
H -0.17 -1.83 0.80
H 0.12 1.25 -1.89
H 1.34 0.13 -2.48
H -0.36 -0.29 -2.57
H 2.19 1.65 -0.99
H 2.97 1.59 0.68
H 1.91 -1.52 1.64
H 2.40 0.06 2.27
H 0.70 -0.41 2.27
H -1.06 1.36 1.96
H -0.70 2.09 0.39
H -1.90 2.84 1.47
H -2.34 -1.83 -0.68

Changing bonds at start, saddle and product (Å; atoms numbered as listed): C3–C8 1.54, 2.12, 3.58; N10–H25 1.02, 1.29, 2.64; C1–H25 2.95, 1.39, 1.09